Loss of carbon dioxide: 6 computed examples (gas phase, no zero-point energy; products apart; closed-shell steps only; machine-learned potential, ±0.6 kcal/mol)

barrier, reaction energy in kcal/mol
N=C(N)CC(=O)O → C=C(N)N.O=C=O: 29.4, 3.7
O=C(O)Cc1cncs1 → C=C1CN=CS1.O=C=O: 48.6, 11.4
O=C(O)c1cncs1 → O=C=O.c1cscn1: 68.9, -4.1
O=C(O)Cc1cncs1 → C=C1C=NCS1.O=C=O: 70.8, 10.2
O=C(O)Cc1cncs1 → Cc1cncs1.O=C=O: 75.5, -7.3
N=C(N)CCC(=O)O → CCC(=N)N.O=C=O: 77.3, -3.0